Calculated barriers (electronic energies, gas phase; closed-shell steps only)

Start: N/N=C1\COON1S

| product | barrier (kJ/mol) |
|---|---|
| [NH2+]=N/C(CO[O-])=N\S | 59 ± 9 |
| N/N=C(\COO)N=S | 179 ± 2 |

* * *

Start: CCP(CC)/C(=C\F)C(C)C

| product | barrier (kJ/mol) |
|---|---|
| C=C.CC/P=C(\CF)C(C)C | 231 ± 3 |
| CCP(CC)[C@@H]1[C@@H](F)C1(C)C | 333 ± 9 |

* * *

Start: C=C(O)N(C#CF)C(O)O

| product | barrier (kJ/mol) |
|---|---|
| C=C(O)N=C=CF.O=CO | 101 ± 3 |
| C=C=O.OC(O)N=C=CF | 127 ± 3 |
| C=C(O)NC#CF.O=CO | 164 ± 3 |
| C=C(O)N(C#CF)C=O.O | 170 ± 3 |

* * *

Start: NOCC1CC[SiH2]S1

| product | barrier (kJ/mol) |
|---|---|
| C=C1CC[SiH2]S1.NO | 294 ± 2 |
| NOC/C=C/C[SiH2]S | 299 ± 2 |
| C[C@@H]1CC[Si@H](ON)S1 | 347 ± 2 |

* * *

Start: CCC(Cl)/C(C)=N/CO

| product | barrier (kJ/mol) |
|---|---|
| C=O.CCC(Cl)C(C)=N | 189 ± 3 |
| C/C=C/C(C)=N/CO.Cl | 238 ± 3 |
| C=NC(=C)C(Cl)CC.O | 241 ± 3 |
| CC/C(Cl)=C(/C)NCO | 266 ± 3 |
| CC/C=C(C)\N=C/O.Cl | 267 ± 3 |
| C/C(CC(C)Cl)=N\CO | 282 ± 3 |
| C=N/C(C)=C(\Cl)CC.O | 321 ± 3 |

* * *

Start: COC(C)(P)CC(C)(C)N

| product | barrier (kJ/mol) |
|---|---|
| C=C(P)CC(C)(C)N.CO | 265 ± 3 |
| CC(C)(C)N.COC(C)=P | 364 ± 3 |
| CC(C)=N.COC(C)(C)P | 414 ± 3 |
| C.COC(C)(P)CC(C)=N | 415 ± 3 |
| C.COC(C)(P)/C=C(/C)N | 418 ± 3 |

* * *

Start: O[BH2-][NH+]1CC1

| product | barrier (kJ/mol) |
|---|---|
| [OH2+][BH2-]N1CC1 | 127 ± 1 |
| OBN1CC1.[H][H] | 180 ± 2 |
| BNCCO | 201 ± 2 |
| CCNBO | 225 ± 2 |

* * *

Start: C=CC(C)(C)N=C=S

| product | barrier (kJ/mol) |
|---|---|
| CC(C)=CCSC#N | 108 ± 2 |
| C=CC(=C)C.N#CS | 170 ± 2 |
| C=C=C(C)C.N#CS | 223 ± 2 |
| CC1(C)N=C2SCC21 | 286 ± 2 |